Calculated barriers (gas phase, no zero-point energy; closed-shell steps only)

Reactant: CCS/N=C(\C)C=O
Product: C/C(=C/[O-])[NH+]=S.C=C
Barrier: 49.2 ± 0.6 kcal/mol

Reactant: CCS/N=C(\C)C=O
Product: C=C.CC(C=O)N=S
Barrier: 65.4 ± 0.6 kcal/mol

Reactant: CCS/N=C(\C)C=O
Product: C[C]NSCC.[C-]#[O+]
Barrier: 66.9 ± 0.6 kcal/mol

Reactant: CCS/N=C(\C)C=O
Product: C/C(C=O)=N\S.C=C
Barrier: 79.2 ± 2.1 kcal/mol

Reactant: CCS/N=C(\C)C=O
Product: C=C(C=O)N=S.CC
Barrier: 79.4 ± 2.1 kcal/mol

* * *

Reactant: CC(Cl)C(C)(C)CO
Product: C=CC(C)(C)CO.Cl
Barrier: 49.9 ± 0.6 kcal/mol

Reactant: CC(Cl)C(C)(C)CO
Product: C=O.CC(C)C(C)Cl
Barrier: 96.7 ± 0.6 kcal/mol

Reactant: CC(Cl)C(C)(C)CO
Product: CC(Cl)CC(C)(C)O
Barrier: 102.9 ± 0.6 kcal/mol

Reactant: CC(Cl)C(C)(C)CO
Product: CC[C@](C)(O)[C@@H](C)Cl
Barrier: 103.3 ± 0.6 kcal/mol

* * *

Reactant: CN(C)C(N)C(=O)NCCN
Product: CNC.N=CC(=O)NCCN
Barrier: 46.4 ± 0.8 kcal/mol

Reactant: CN(C)C(N)C(=O)NCCN
Product: CN(C)C(N)C(=O)N[CH-]C[NH3+]
Barrier: 62.8 ± 0.8 kcal/mol

Reactant: CN(C)C(N)C(=O)NCCN
Product: CN(C)CN.O=C1NCCN1
Barrier: 88.7 ± 0.8 kcal/mol

* * *

Reactant: C[C@H](Cl)[C@H]1CCO1
Product: C[C@H]1OCC[C@@H]1Cl
Barrier: 50.9 ± 0.5 kcal/mol

Reactant: C[C@H](Cl)[C@H]1CCO1
Product: C/C=C1/CCO1.Cl
Barrier: 60.9 ± 0.5 kcal/mol

Reactant: C[C@H](Cl)[C@H]1CCO1
Product: C=C.CC(Cl)C=O
Barrier: 64.7 ± 0.5 kcal/mol

Reactant: C[C@H](Cl)[C@H]1CCO1
Product: C=CC(C)Cl.C=O
Barrier: 65.7 ± 0.5 kcal/mol

Reactant: C[C@H](Cl)[C@H]1CCO1
Product: C/C(Cl)=C/CCO
Barrier: 68.2 ± 0.5 kcal/mol

* * *

Reactant: CC#CC(C)(C)CN
Product: C=N.CC=C=C(C)C
Barrier: 52.3 ± 0.6 kcal/mol

Reactant: CC#CC(C)(C)CN
Product: CC(C)=C=C(C)CN
Barrier: 69.9 ± 0.6 kcal/mol

Reactant: CC#CC(C)(C)CN
Product: C/C=C1/NCC1(C)C
Barrier: 77.4 ± 0.6 kcal/mol

Reactant: CC#CC(C)(C)CN
Product: CC1=CC(C)(C)CN1
Barrier: 78.8 ± 0.6 kcal/mol

* * *

Reactant: C=CCC#CCO
Product: CC1CC1=C=CO
Barrier: 54.9 ± 0.3 kcal/mol

Reactant: C=CCC#CCO
Product: C=C=C=CC=C.O
Barrier: 68.7 ± 0.3 kcal/mol

Reactant: C=CCC#CCO
Product: C#C.C=C=CCO
Barrier: 71.8 ± 0.3 kcal/mol

Reactant: C=CCC#CCO
Product: C1#CCOCCC1
Barrier: 79.5 ± 0.3 kcal/mol

Reactant: C=CCC#CCO
Product: C=CC/C=C1\CO1
Barrier: 80.0 ± 0.3 kcal/mol

Reactant: C=CCC#CCO
Product: C#CCC=C.C=O
Barrier: 88.9 ± 0.3 kcal/mol

Reactant: C=CCC#CCO
Product: C=C=C1CC1CO
Barrier: 90.1 ± 0.3 kcal/mol

* * *

Reactant: CSC/C(O)=C(/C)N[SiH3]
Product: C=C(O)/C(C)=N/[SiH3].CS
Barrier: 41.5 ± 0.6 kcal/mol

Reactant: CSC/C(O)=C(/C)N[SiH3]
Product: C=C(O)C(C)N[SiH3].C=S
Barrier: 47.3 ± 0.7 kcal/mol

Reactant: CSC/C(O)=C(/C)N[SiH3]
Product: CSCC(O)/C(C)=N/[SiH3]
Barrier: 69.1 ± 0.6 kcal/mol

Reactant: CSC/C(O)=C(/C)N[SiH3]
Product: C.CSCC([O-])=C=[NH+][SiH3]
Barrier: 81.1 ± 0.6 kcal/mol

Reactant: CSC/C(O)=C(/C)N[SiH3]
Product: CSC/C(O)=C(\N)C[SiH3]
Barrier: 83.5 ± 0.6 kcal/mol

* * *

Reactant: CC1=CCC(N=O)=C(C)S1
Product: CC1=CCC2=NOCC2S1
Barrier: 63.0 ± 0.7 kcal/mol

Reactant: CC1=CCC(N=O)=C(C)S1
Product: C=C/C(C)=[S+]/C(C)=C=N[O-]
Barrier: 75.0 ± 2.1 kcal/mol

Reactant: CC1=CCC(N=O)=C(C)S1
Product: C#CC.C=C(N=O)C(C)=S
Barrier: 76.9 ± 0.7 kcal/mol

Reactant: CC1=CCC(N=O)=C(C)S1
Product: C=C=CC/C(N=O)=C(/C)S
Barrier: 85.2 ± 2.1 kcal/mol

Reactant: CC1=CCC(N=O)=C(C)S1
Product: CC1=C[C@H]2ON=C2[C@@H](C)S1
Barrier: 86.8 ± 2.2 kcal/mol